Easiest reactions found, calculated (gas phase, no zero-point energy; reactants and products apart; closed-shell steps only; ±0.8 kcal/mol)

Reactant: C=C1CC12NN2.CSN1C=C(C=N)S1
Product: CSN1C=C(C(N)CC2=CC23NN3)S1
Reaction energy: -15 kcal/mol
Barrier: 33 kcal/mol

---

Reactant: C=C1C=C(O)C1.CO/C=C\S
Product: C=C1CC(=O)[C@H]1[C@@H](CS)OC
Reaction energy: -34 kcal/mol
Barrier: 24 kcal/mol

Reactant: C=C1C=C(O)C1.CO/C=C\S
Product: C=C1C[C@H](O)[C@H]1[C@@H](C=S)OC
Reaction energy: -19 kcal/mol
Barrier: 29 kcal/mol

Reactant: C=C1C=C(O)C1.CO/C=C\S
Product: CO[C@H](C=S)C[C@H]1C=C(O)C1
Reaction energy: -20 kcal/mol
Barrier: 32 kcal/mol

Reactant: C=C1C=C(O)C1.CO/C=C\S
Product: CO[C@H]1CC2=C[C@](O)(C2)[C@H]1S
Reaction energy: 5 kcal/mol
Barrier: 37 kcal/mol

Reactant: C=C1C=C(O)C1.CO/C=C\S
Product: CO[C@H]1CC2=C[C@@](O)(C2)[C@H]1S
Reaction energy: 3 kcal/mol
Barrier: 37 kcal/mol

---

Reactant: CC[C@H](C)[C@](Cl)(Br)C#N
Product: CC/C(C)=C(/Br)C#N.Cl
Reaction energy: 6 kcal/mol
Barrier: 59 kcal/mol

Reactant: CC[C@H](C)[C@](Cl)(Br)C#N
Product: C=CCC.N=C=C(Cl)Br
Reaction energy: 54 kcal/mol
Barrier: 71 kcal/mol

Reactant: CC[C@H](C)[C@](Cl)(Br)C#N
Product: CC[C@@H]1CN[C][C@@]1(Cl)Br
Reaction energy: 31 kcal/mol
Barrier: 88 kcal/mol

Reactant: CC[C@H](C)[C@](Cl)(Br)C#N
Product: C[C@H]1CCC(=N)[C@@]1(Cl)Br
Reaction energy: -9 kcal/mol
Barrier: 91 kcal/mol

Reactant: CC[C@H](C)[C@](Cl)(Br)C#N
Product: C/C=C\C.N#CC(Cl)Br
Reaction energy: 28 kcal/mol
Barrier: 91 kcal/mol

Reactant: CC[C@H](C)[C@](Cl)(Br)C#N
Product: C[C@H]1[C@H](C)C(=N)[C@@]1(Cl)Br
Reaction energy: 9 kcal/mol
Barrier: 97 kcal/mol

---

Reactant: CC(=O)C(O)OCF
Product: C=O.CC(O)(F)C=O
Reaction energy: 20 kcal/mol
Barrier: 54 kcal/mol

Reactant: CC(=O)C(O)OCF
Product: CC(=O)C=O.OCF
Reaction energy: 20 kcal/mol
Barrier: 54 kcal/mol

Reactant: CC(=O)C(O)OCF
Product: C/C(O)=C/O.O=CF
Reaction energy: 13 kcal/mol
Barrier: 59 kcal/mol

Reactant: CC(=O)C(O)OCF
Product: C.O=COCF.[C-]#[O+]
Reaction energy: 7 kcal/mol
Barrier: 73 kcal/mol

---

Reactant: CC[C@]1(C#CS)CNC[C@H]1C
Product: CC[C@]1(C=C=S)CNC[C@H]1C
Reaction energy: -13 kcal/mol
Barrier: 44 kcal/mol

Reactant: CC[C@]1(C#CS)CNC[C@H]1C
Product: C=CCNCC(=C=CS)CC
Reaction energy: 17 kcal/mol
Barrier: 51 kcal/mol

Reactant: CC[C@]1(C#CS)CNC[C@H]1C
Product: C=C.CC1CNCC1=C=CS
Reaction energy: 25 kcal/mol
Barrier: 61 kcal/mol

Reactant: CC[C@]1(C#CS)CNC[C@H]1C
Product: C=NC[C@@H](C)[C@H](C#CS)CC
Reaction energy: 11 kcal/mol
Barrier: 99 kcal/mol

Reactant: CC[C@]1(C#CS)CNC[C@H]1C
Product: C#CS.C/C=C1/CNCC1C
Reaction energy: 27 kcal/mol
Barrier: 102 kcal/mol

Reactant: CC[C@]1(C#CS)CNC[C@H]1C
Product: C=NCC(C#CS)(CC)CC
Reaction energy: 13 kcal/mol
Barrier: 106 kcal/mol

---

Reactant: BC(=C=O)CC.C/N=C(\S)Cl
Product: CCC([BH2-]Cl)C#[O+].CN=C=S
Reaction energy: -20 kcal/mol
Barrier: 14 kcal/mol

Reactant: BC(=C=O)CC.C/N=C(\S)Cl
Product: B[C@H](CC)C(=O)[C@@](S)(Cl)N=C
Reaction energy: 5 kcal/mol
Barrier: 52 kcal/mol